Calculated reactions, lowest barriers found (gas phase, no zero-point energy; products apart; from a machine-learned potential)

CC(C)(CN)OC(=O)Cl
1. C=C(C)CN.O=C(O)Cl; barrier 39.0 ± 0.6 kcal/mol   ΔE 19.6 ± 0.6 kcal/mol
2. CC1(C)CNC(O)(Cl)O1; barrier 40.3 ± 0.7 kcal/mol   ΔE 1.0 ± 0.6 kcal/mol
3. CC(C)=CN.O=C(O)Cl; barrier 40.6 ± 0.6 kcal/mol   ΔE 14.8 ± 0.6 kcal/mol
4. CC(C)(O)CNC(=O)Cl; barrier 51.6 ± 0.6 kcal/mol   ΔE -9.8 ± 0.6 kcal/mol
5. C=N.CC(C)OC(=O)Cl; barrier 106.3 ± 0.7 kcal/mol   ΔE 23.1 ± 0.6 kcal/mol

O=C(F)C1NSSS1
1. O=C(F)/C=N/S[SH]=S; barrier 50.8 ± 0.6 kcal/mol   ΔE 38.2 ± 0.6 kcal/mol
2. O=C(F)/C=N\S[SH]=S; barrier 54.9 ± 0.6 kcal/mol   ΔE 39.1 ± 0.6 kcal/mol
3. O=C(F)/C=N/SSS; barrier 56.4 ± 0.6 kcal/mol   ΔE 9.7 ± 0.6 kcal/mol
4. O=C(F)C(=S)NSS; barrier 56.6 ± 2.1 kcal/mol   ΔE 5.5 ± 0.6 kcal/mol
5. F.O=C=C1NSSS1; barrier 66.2 ± 0.6 kcal/mol   ΔE 38.2 ± 0.6 kcal/mol  (loss of hydrogen fluoride)

C=C(C)C(=O)N(C)O
1. CC(C)=C([O-])[N+](C)=O; barrier 43.7 ± 0.6 kcal/mol   ΔE 31.2 ± 2.1 kcal/mol  ([1,5] hydrogen shift)
2. CN1OC(C)(C)C1=O; barrier 58.0 ± 0.6 kcal/mol   ΔE 3.3 ± 0.6 kcal/mol
3. C=NC(=O)C(=C)C.O; barrier 67.4 ± 0.6 kcal/mol   ΔE -15.8 ± 0.6 kcal/mol  (loss of water)
4. C=NO.CC(C)=C=O; barrier 69.3 ± 0.6 kcal/mol   ΔE 28.7 ± 0.6 kcal/mol
5. C=C(C)C=O.C=NO; barrier 82.9 ± 0.6 kcal/mol   ΔE 24.4 ± 0.6 kcal/mol

C=C(C(N)Cl)C(C)(C)S
1. C=C(C=N)C(C)(C)S.Cl; barrier 26.2 ± 0.7 kcal/mol   ΔE 13.2 ± 0.6 kcal/mol  (loss of hydrogen chloride)
2. CC1(C)S[C@@]1(C)[C@H](N)Cl; barrier 52.0 ± 0.6 kcal/mol   ΔE -8.7 ± 0.6 kcal/mol
3. CC1(C)SC[C@@H]1[C@@H](N)Cl; barrier 68.3 ± 2.1 kcal/mol   ΔE -2.7 ± 0.6 kcal/mol
4. CC(C)(S)[C@@]1(C)N[C@@H]1Cl; barrier 70.0 ± 0.6 kcal/mol   ΔE 10.6 ± 0.6 kcal/mol
5. C=CC(N)Cl.CC(C)=S; barrier 79.7 ± 0.6 kcal/mol   ΔE 18.9 ± 0.6 kcal/mol